Isomers by computed energy, kcal/mol (gas phase, electronic energies; best shapes found; from a machine-learned potential, ±0.6 kcal/mol)

| isomer | energy |
|---|---|
| C[Si@H]1O[C@@](C)(F)O[C@H]1Cl | 0.0 |
| C[C@]1(F)OC[Si@@H](Cl)CO1 | 10.7 |
| C[C@@]1(F)OC[SiH2][C@H](Cl)O1 | 50.2 |
| C=C(F)OC[SiH2]C(O)Cl | 72.3 |

| isomer | energy |
|---|---|
| CCC(C)(C=N)C(C)C | 0.0 |
| CCC(=C(C)C)C(C)N | 4.2 |
| CC[C@@]1(C(C)C)C[C@@H]1N | 10.6 |

| isomer | energy |
|---|---|
| CCC(=O)NCCF | 0.0 |
| CC/C(O)=N\CCF | 14.5 |
| C/C=C(\O)NCCF | 25.6 |

| isomer | energy |
|---|---|
| S=C1CC=CCN1 | 0.0 |
| SC1=NCC=CC1 | 9.3 |
| C=CCCN=C=S | 12.5 |
| SC1=CC=CCN1 | 14.3 |
| C=CC1CC(=N)S1 | 19.9 |
| N=C/C=C\CC=S | 30.2 |

| isomer | energy |
|---|---|
| CC1(Br)C=NOC1 | 0.0 |
| C=C(/C=N/O)CBr | 8.1 |
| CC(/C=N\O)=C\Br | 10.5 |
| CC1(CBr)C=NO1 | 19.2 |
| C/C(=C/N=O)CBr | 21.0 |
| CC(=C=NO)CBr | 24.5 |
| C=C(C)C(Br)N=O | 26.9 |
| C=C(C)/C=N\OBr | 44.8 |

| isomer | energy |
|---|---|
| COCC1SCN/C1=C/C#N | 0.0 |
| N=C1C=C2NCSC2COC1 | 2.2 |
| CO[C@@H]1C(=N)C=C2NCS[C@@H]21 | 4.1 |
| COCC1=C(C=C=N)NCS1 | 28.3 |
| C=NC(C=C=N)C(=S)COC | 50.4 |

| isomer | energy |
|---|---|
| C=CC(=O)C(C)(C)CF | 0.0 |
| C=CC(F)(OC)C(=C)C | 16.4 |
| C=C/C(OC)=C(\C)CF | 21.8 |
| COC1=CCC1(C)CF | 23.9 |
| C=C[C-]([O+]=C)C(C)CF | 63.9 |

| isomer | energy |
|---|---|
| C=CC(F)CCN[SiH2]F | 0.0 |
| FC[C@@H]1[SiH2]NCC[C@H]1F | 28.8 |
| C=C[C@@H](F)[C@H](CF)[SiH2]N | 40.5 |
| F/C=C/C(F)CCN[SiH3] | 58.2 |
| FCCC(F)CCN=[SiH2] | 75.1 |

| isomer | energy |
|---|---|
| C/C(=C\C=N)CF | 0.0 |
| C=C(/C=N/C)CF | 3.8 |
| C=C(CF)CC=N | 4.3 |
| C=N/C=C(\C)CF | 5.7 |
| C=NCC(=C)CF | 11.8 |
| C=C(CF)C1CN1 | 20.4 |
| C=[NH+][CH-]C(=C)CF | 33.2 |

| isomer | energy |
|---|---|
| Nc1cncoc1=P | 0.0 |
| N[C][C@@]12OC=N[C@@H]1P2 | 39.1 |
| NC1=C2OC=NC1P2 | 63.9 |